Computed reactions, easiest found (gas phase, electronic energies; relative to separate molecules; from a machine-learned potential)

From C=P.O=C/C=C\F
1. FC1C=COPC1; barrier 67 ± 2 kJ/mol   reaction energy -204 ± 2 kJ/mol
2. FC1C=COCP1; barrier 67 ± 2 kJ/mol   reaction energy -117 ± 2 kJ/mol
3. C=PC(F)CC=O; barrier 130 ± 2 kJ/mol   reaction energy -97 ± 2 kJ/mol

---

From C=P.O=C/C=C\O
1. OC1C=COPC1; barrier 40 ± 2 kJ/mol   reaction energy -182 ± 2 kJ/mol
2. OC1C=COCP1; barrier 42 ± 2 kJ/mol   reaction energy -97 ± 2 kJ/mol
3. CPC(C=O)C=O; barrier 48 ± 2 kJ/mol   reaction energy -146 ± 2 kJ/mol
4. O=CC(C=O)CP; barrier 77 ± 2 kJ/mol   reaction energy -109 ± 2 kJ/mol
5. CPO/C=C\C=O; barrier 121 ± 2 kJ/mol   reaction energy -146 ± 2 kJ/mol

---

From C=CC=O.C=P
1. C1=COPCC1; barrier 52 ± 2 kJ/mol   reaction energy -191 ± 2 kJ/mol
2. C1=COCPC1; barrier 65 ± 2 kJ/mol   reaction energy -121 ± 2 kJ/mol
3. CPCC=C=O; barrier 103 ± 2 kJ/mol   reaction energy -116 ± 2 kJ/mol
4. O=CC1CCP1; barrier 106 ± 9 kJ/mol   reaction energy -125 ± 2 kJ/mol
5. C=PCCC=O; barrier 108 ± 2 kJ/mol   reaction energy -106 ± 2 kJ/mol
6. C=PC/C=C\O; barrier 132 ± 2 kJ/mol   reaction energy -79 ± 2 kJ/mol
7. C=PO/C=C\C; barrier 134 ± 2 kJ/mol   reaction energy -123 ± 2 kJ/mol
8. C=CC1CPO1; barrier 136 ± 2 kJ/mol   reaction energy -105 ± 2 kJ/mol
9. C=PC(C)C=O; barrier 141 ± 2 kJ/mol   reaction energy -115 ± 2 kJ/mol
10. C=C=COPC; barrier 148 ± 2 kJ/mol   reaction energy -43 ± 2 kJ/mol